Addition, calculated reaction energy (gas phase, no zero-point energy; relative to separate molecules; closed-shell steps only; ±0.8 kcal/mol)

reaction energy in kcal/mol
- C1=CCC=C1.N#CC1=CC(=O)C=CC1=O → O=C1C=CC(=O)C(/C=N/C2C=CC=C2)=C1: -3.4
- N#CC1(F)CS1.O=C1CC=C1S → N=C([C@@H]1CC(=O)C1=S)[C@]1(F)CS1: -15.6
- BO.O=C1C=CC(=O)C(O)=C1 → O=C1C=C(O)C(OBO)=CC1: -48.0
- Cl.O=C1C=CC(=O)C(F)=C1 → O=C1CC(Cl)C(=O)C=C1F: -11.2
- CP(C)C1=CC(=O)C=CC1=O.F → CP(C)C1=CC(=O)C(F)CC1=O: -6.9
- CN(C)C1=CC(=O)C=CC1=O.Cl → CN(C)C1(Cl)CC(=O)C=CC1=O: -7.9